Lowest calculated barriers found (gas phase, electronic energies; products apart; ±0.03 eV)

Start: CC[C@](C)(Br)[C@@](F)(CN)NC
  Br.C/C=C(\C)C(F)(CN)NC   ΔE = +0.80 eV; Ea = 2.03 eV  (loss of hydrogen bromide)
  Br.C/C=C(/C)C(F)(CN)NC   ΔE = +0.74 eV; Ea = 2.33 eV  (loss of hydrogen bromide)
  CCC(C)Br.CN/C(F)=C\N   ΔE = +0.93 eV; Ea = 3.94 eV
  C/N=C(/F)CN.CCC(C)Br   ΔE = +0.67 eV; Ea = 4.39 eV
  C/N=C(\F)CN.CCC(C)Br   ΔE = +0.48 eV; Ea = 4.43 eV